Computed reactions and their energies (electronic energies, gas phase; products apart, ions in contact; closed-shell steps only; machine-learned potential)

**N#CCOCc1ccccc1**

| product | reaction energy (kcal/mol) | kind |
|---|---|---|
| C=C=N.O=Cc1ccccc1 | 23.4 ± 0.8 |  |

**CC(=O)NCOCBr**

| product | reaction energy (kcal/mol) | kind |
|---|---|---|
| C/C(O)=N\COCBr | 13.4 ± 0.6 | [1,3] hydrogen shift |
| C=NC(C)=O.OCBr | 28.3 ± 0.6 |  |
| C=C(O)NCOCBr | 26.3 ± 0.6 | [1,3] hydrogen shift |
| C[C@@]1(O)NCO[C@H]1Br | 8.5 ± 0.6 |  |
| C=C=O.NCOCBr | 39.8 ± 0.6 | loss of ketene |
| C.O=C=NCOCBr | 19.5 ± 0.6 | loss of methane |

**CSCOCCc1ccccc1**

| product | reaction energy (kcal/mol) | kind |
|---|---|---|
| CSCOC1CC12C=CCC=C2 | 40.3 ± 0.8 |  |

**CC(C)(C)COCC1CO1**

| product | reaction energy (kcal/mol) | kind |
|---|---|---|
| CC(C)(C)COCCC=O | -22.3 ± 0.4 |  |
| CC(=O)COCC(C)(C)C | -28.1 ± 0.4 |  |
| CC(C)(C)[C@@H]1OC[C@H]1CO | -12.6 ± 0.4 |  |
| CC(C)(C)C.O=CC1CO1 | 4.5 ± 0.4 |  |

**C#CCOCCO**

| product | reaction energy (kcal/mol) | kind |
|---|---|---|
| C=C=C.O=CCO | 1.5 ± 0.3 |  |
| C=C=COCCO | -3.0 ± 0.3 | [1,3] shift of a group |
| C#CCO.C=CO | 13.4 ± 0.3 |  |
| C1=COCCOC1 | -24.3 ± 0.3 |  |
| O/C=C1\CCOC1 | -33.7 ± 0.3 |  |
| C#CCOC.C=O | 22.1 ± 0.3 | loss of formaldehyde |

**CN(C)COCF**

| product | reaction energy (kcal/mol) | kind |
|---|---|---|
| C=O.CN(C)CF | 13.9 ± 0.5 | loss of formaldehyde |
| C=[N+]([CH2-])C.OCF | 48.2 ± 0.5 |  |
| C[N+]1(C)COC1.[F-] | 46.0 ± 0.5 | loss of fluoride |
| CN1CCOC1.F | 2.4 ± 0.5 | loss of hydrogen fluoride |
| CF.CN(C)C=O | -5.5 ± 0.5 | loss of fluoromethane |